Retro-[2+2] cycloaddition, calculated reaction energy (gas phase, electronic energies; products apart; closed-shell steps only; machine-learned potential, ±0.6 kcal/mol)

reaction energy in kcal/mol
- C=C=CCN1COC1 → C=C=CCN=C.C=O: 3.1
- COCC1(C)CNN1 → C=N.COCC(C)=N: -12.1
- S=C=CC1OCS1 → C=O.S=C=CC=S: 4.2
- C1NOC2(N1)NCO2 → C=O.N=C1NCNO1: 1.7
- S=C=CC1OCS1 → C=S.O=CC=C=S: 4.1
- CS[C@@]1(C)C[C@H](C)N1 → C=C(C)SC.CC=N: 12.3
- CSC1(CCCl)CCC1 → C=C.C=C(CCCl)SC: 21.2
- CCN1CCC1(C)NC → C=C.CC/N=C(\C)NC: 6.1
- NOC1CC2(CC2)O1 → C=C1CC1.NOC=O: 5.3
- CN=C=C1COC1F → C=C=C=NC.O=CF: 7.7
- CC(Cl)C1(S)COC1 → C=C(S)C(C)Cl.C=O: 8.8
- CC1(C#CC#N)OCP1 → C=O.CC(=P)C#CC#N: 9.5